Loss of acetylene, calculated barrier and reaction energy (gas phase, no zero-point energy; products apart; closed-shell steps only; machine-learned potential)

(barrier, reaction energy; kcal/mol)
C=CC1CC1 → C#C.C1CC1: 117.2 ± 0.2, +40.5 ± 0.2
C=CC(CC)/N=C(/C)N → C#C.CC/C=N\C(C)N: 87.2 ± 0.6, +52.4 ± 0.6
C=COCCP → C#C.OCCP: 82.6 ± 0.4, +34.2 ± 0.4
C#CC(C)(O)N(C)C → C#C.CC(=O)N(C)C: 44.5 ± 0.6, -3.3 ± 0.6
C=CC/C(=C/SC)C1CC1 → C#C.C=C(CSC)C1CC1: 72.6 ± 0.7, +40.5 ± 0.7
C=CC/C=C/C1CC1 → C#C.C=CCC1CC1: 73.3 ± 0.4, +39.5 ± 0.3